Calculated barriers for different R in [R]c1cnco1 ([1,2] hydrogen shift) (electronic energies, gas phase; closed-shell steps only; lowest routes found; from a machine-learned potential, ±0.6 kcal/mol)

R = dihydroxyboryl: OB(O)c1cnco1 → OB(O)c1[c-][nH+]co1

barrier, kcal/mol
OB(O)c1cnco1 → OB(O)c1[c-][nH+]co1: 90
CN(C)c1cnco1 → CN(C)c1[c-][nH+]co1: 91
C[Si](C)(C)c1cnco1 → C[Si](C)(C)c1[c-][nH+]co1: 92
CCc1cnco1 → CCc1[c-][nH+]co1: 92
Brc1cnco1 → Brc1[c-][nH+]co1: 92
FC(F)(F)c1cnco1 → FC(F)(F)c1[c-][nH+]co1: 92
COCc1cnco1 → COCc1[c-][nH+]co1: 93